Calculated reactions (gas phase, electronic energies; relative to separate molecules; closed-shell steps only; machine-learned potential)

CN(OC(O)O)C(F)=S
* CN([O-])C#[S+].F.O=CO, activation energy 182 ± 3 kJ/mol
* C/N=C(\F)S.O=C(O)O, activation energy 184 ± 3 kJ/mol
* C/N=C(/F)S.O=C(O)O, activation energy 201 ± 3 kJ/mol
* CN(OC=O)C(F)=S.O, activation energy 204 ± 3 kJ/mol  (loss of water)

CC(=O)/N=C/N.O/C=N/O
* CC(=O)N[C@H](N)[C@@H](O)N=O, activation energy 125 ± 3 kJ/mol  (addition)
* CC(O)(/N=C/N)O/N=C/O, activation energy 145 ± 3 kJ/mol  (addition)
* C[C@](O)(/N=C/N)[C@H](O)N=O, activation energy 154 ± 3 kJ/mol  (addition)

C/C([O-])=C1/C(=O)OC(=O)C1N
* C/C([O-])=C1/C(=O)OC([O-])=C1[NH3+], activation energy 307 ± 3 kJ/mol  ([1,2] hydrogen shift)

C/C=C(\C)CCCC=O
* C[C@H]1CCCC(=O)[C@@H]1C, activation energy 223 ± 2 kJ/mol
* C=C/C(C)=C/C.C=CO, activation energy 252 ± 2 kJ/mol
* C/C=C(\C)CC/C=C/O, activation energy 298 ± 2 kJ/mol  ([1,3] hydrogen shift)

C[C@H]1C[C@@](C)(Cl)COC(=O)O1
* C=CCC(C)(Cl)COC(=O)O, activation energy 203 ± 3 kJ/mol
* CC1=CC(C)OC(=O)OC1.Cl, activation energy 245 ± 3 kJ/mol  (loss of hydrogen chloride)
* CC1=COC(=O)OC(C)C1.Cl, activation energy 247 ± 3 kJ/mol  (loss of hydrogen chloride)
* C/C=C/C(C)(Cl)COC(=O)O, activation energy 260 ± 3 kJ/mol
* C[C@@H]1OC(=O)OC[C@]1(C)CCl, activation energy 327 ± 3 kJ/mol

CO/C(N)=C(/CO)CC=O
* C=C(CC=O)C(=N)OC.O, activation energy 153 ± 3 kJ/mol  (loss of water)
* CO/C(N)=C1/COC(O)C1, activation energy 177 ± 3 kJ/mol
* CO.N=C=C(CO)CC=O, activation energy 277 ± 3 kJ/mol  (loss of methanol)
* CO/C(N)=C(\C=C\O)CO, activation energy 303 ± 3 kJ/mol  ([1,3] hydrogen shift)